Calculated barriers (electronic energies, gas phase; relative to separate molecules; machine-learned potential, ±0.6 kcal/mol)

From CC(C)=C=NC(=N)N

| product | barrier (kcal/mol) |
|---|---|
| CC(C)C#N.N#CN | 29.3 |
| CC(C)C#N.N=C=N | 40.7 |
| C=C(C)[C]N=C(N)N | 60.4 |
| CC(C)=C=N.N#CN | 65.8 |

---

From COC=C=O.O=CC=C=S

| product | barrier (kcal/mol) |
|---|---|
| COC1S/C(=C/C=O)C1=O | 8.0 |